Easiest reactions found, calculated (gas phase, electronic energies; reactants and products apart; closed-shell steps only; from a machine-learned potential)

{"reactant": "CC1(C=O)NN=C(N)O1", "reactions_kj_mol": [{"product": "C[C@]12CO[C@](N)(N=N1)O2", "reaction_energy": 22, "barrier": 248, "error": 3}, {"product": "CC1(C=O)NNC(=N)O1", "reaction_energy": 24, "barrier": 249, "error": 3, "type": "[1,3] hydrogen shift"}, {"product": "C/C(C=O)=N\\NC(N)=O", "reaction_energy": -59, "barrier": 277, "error": 3}, {"product": "CC(O)(C=O)NN=C=N", "reaction_energy": 99, "barrier": 290, "error": 3}]}

---

{"reactant": "NC#C[C@H]1OC[C@@H]1S", "reactions_kj_mol": [{"product": "NC=C=COCC=S", "reaction_energy": -18, "barrier": 175, "error": 3}, {"product": "N=C=C=CC(S)CO", "reaction_energy": -32, "barrier": 220, "error": 2}, {"product": "C=O.NC#C/C=C/S", "reaction_energy": 31, "barrier": 226, "error": 9, "type": "retro-[2+2] cycloaddition"}, {"product": "NC1=C=CC(S)CO1", "reaction_energy": -46, "barrier": 230, "error": 3, "type": "[1,3] shift of a group"}, {"product": "C=CS.NC#CC=O", "reaction_energy": 14, "barrier": 241, "error": 9, "type": "retro-[2+2] cycloaddition"}]}

---

{"reactant": "C=C1C(Br)=CC/C1=C(/C)Br", "reactions_kj_mol": [{"product": "C=C(Br)C1=C(C)C(Br)=CC1", "reaction_energy": -3, "barrier": 153, "error": 3, "type": "[1,5] hydrogen shift"}, {"product": "CC1(Br)CC2=C1CC=C2Br", "reaction_energy": 91, "barrier": 223, "error": 3, "type": "ring closure (ring of 4)"}, {"product": "Br.C=C=C1CC=C(Br)C1=C", "reaction_energy": 138, "barrier": 266, "error": 3, "type": "loss of hydrogen bromide"}, {"product": "CC1=C(Br)C=C/C1=C(/C)Br", "reaction_energy": -14, "barrier": 331, "error": 3, "type": "[1,5] hydrogen shift"}, {"product": "C=C(Br)[C@]12CC=C(Br)[C@H]1C2", "reaction_energy": 55, "barrier": 349, "error": 9}]}

---

{"reactant": "C=CSN(C)CN", "reactions_kj_mol": [{"product": "C=NCN.CC=S", "reaction_energy": 35, "barrier": 169, "error": 2}, {"product": "C/N=C\\N.CC=S", "reaction_energy": -9, "barrier": 193, "error": 2}, {"product": "C=NC.NCC=S", "reaction_energy": 53, "barrier": 201, "error": 2}, {"product": "CC1NCN(C)S1", "reaction_energy": -64, "barrier": 241, "error": 2}, {"product": "C=CSNC.C=N", "reaction_energy": 89, "barrier": 258, "error": 2}, {"product": "C=N.CC=S=NC", "reaction_energy": 168, "barrier": 303, "error": 2}, {"product": "CC1CN(CN)S1", "reaction_energy": -13, "barrier": 410, "error": 2}]}

---

{"reactant": "CN(S)CCC#CN", "reactions_kj_mol": [{"product": "CN1CCC([C]N)S1", "reaction_energy": -16, "barrier": 148, "error": 2}, {"product": "N[C]C1CCN(S)C1", "reaction_energy": 10, "barrier": 251, "error": 9}, {"product": "CN(S)CCC=C=N", "reaction_energy": -45, "barrier": 314, "error": 2}, {"product": "CN(S)CC=C=C=N.[H][H]", "reaction_energy": 156, "barrier": 374, "error": 2, "type": "loss of hydrogen"}]}

---

{"reactant": "CCNC(C)C(C)(C)C", "reactions_kj_mol": [{"product": "C.CC/N=C/C(C)(C)C", "reaction_energy": 43, "barrier": 347, "error": 9, "type": "loss of methane"}, {"product": "C/C=N\\CC.CC(C)C", "reaction_energy": 75, "barrier": 427, "error": 3}]}

---

{"reactant": "N#C/C=C/O.N[C@]12C[C@H]1ON2", "reactions_kj_mol": [{"product": "N=C=C[C@H](O)N[C@]12C[C@H]1ON2", "reaction_energy": 26, "barrier": 196, "error": 3, "type": "addition"}, {"product": "N=C(/C=C/O)N[C@]12C[C@H]1ON2", "reaction_energy": -48, "barrier": 235, "error": 3, "type": "addition"}]}

---

{"reactant": "C=C1CCC1=S.C=CC(C)(O)S", "reactions_kj_mol": [{"product": "C[C@](O)(S)[C@@H]1CCC2=C(CC2)S1", "reaction_energy": -160, "barrier": 52, "error": 4, "type": "[4+2] cycloaddition"}, {"product": "C=C1CC=C1SCCC(C)(O)S", "reaction_energy": -76, "barrier": 115, "error": 4, "type": "addition"}, {"product": "C=CC(C)(S)OSC1=C(C)CC1", "reaction_energy": -5, "barrier": 221, "error": 4, "type": "addition"}, {"product": "C=CCCC(=S)SC(C)(O)C=C", "reaction_energy": -105, "barrier": 242, "error": 4}]}